Computed reactions, easiest found (electronic energies, gas phase; relative to separate molecules; machine-learned potential)

reaction, barrier, reaction energy (kcal/mol)
C1CC(C2CO2)C1.C=[N+](C)[O-]>>CN(O)C[C@@H]1O[C@H]1C1CCC1,43.1 ± 0.8,-23.8 ± 0.8
C=[N+](C)[O-].CC#CC1CO1>>CC1=C(C2CO2)ON(C)C1,13.6 ± 0.7,-45.7 ± 0.7
C=[N+](C)[O-].CC#CC1CO1>>CC#CC1(CN(C)O)CO1,38.4 ± 0.7,-25.1 ± 0.7
C=[N+](C)[O-].CC#CC1CO1>>CN(O)CCC#CC1CO1,40.3 ± 0.7,-19.8 ± 0.7
C=[N+](C)[O-].CC#CC1CO1>>CC#CC(C=O)ON(C)C,40.8 ± 0.7,-32.2 ± 0.7
C=[N+](C)[O-].CC#CC1CO1>>[CH]N(C)OCC(O)C#CC,53.1 ± 0.7,2.7 ± 0.7
C=[N+](C)[O-].CC#CC1CO1>>C=C(C#CC)OCN(C)O,53.7 ± 2.1,-30.6 ± 0.7